Calculated reactions, lowest barriers found (gas phase, no zero-point energy; reactants and products apart)

reaction, reaction energy, barrier (eV)
C=CC=C.CS(=O)(=O)CN=C=S >> CS(=O)(=O)CN1CC=CCC1=S  -1.50 ± 0.04  1.35 ± 0.09
C=CC=C.CS(=O)(=O)CN=C=S >> C=CC(C)OS(C)(=O)=CN=C=S  1.21 ± 0.04  2.24 ± 0.04
C=CC=C.CS(=O)(=O)CN=C=S >> C=CC(C)OS(=C)(=O)CN=C=S  1.32 ± 0.04  2.53 ± 0.04
C=CC=C.CS(=O)(=O)CN=C=S >> C/C=C\CCS(=O)(=O)CN=C=S  -0.94 ± 0.04  2.71 ± 0.04
C=CC=C.CS(=O)(=O)CN=C=S >> C=C[C@@H](C)[C@@H](N=C=S)S(C)(=O)=O  -1.04 ± 0.04  2.75 ± 0.09
C=CC=C.CS(=O)(=O)CN=C=S >> C=CCCOS(=C)(=O)CN=C=S  1.44 ± 0.04  2.94 ± 0.04
C=CC=C.CS(=O)(=O)CN=C=S >> C=CC1CO1.CS(=O)CN=C=S  1.21 ± 0.04  4.01 ± 0.04
C=CC=C.OCCN=C=S >> C=CCCC(=S)/N=C/CO  -0.35 ± 0.03  1.78 ± 0.03
C=CC=C.OCCN=C=S >> C=CC(C)OCCN=C=S  -0.67 ± 0.03  2.18 ± 0.03
C=CC=C.OCCN=C=S >> C=CCCOCCN=C=S  -0.54 ± 0.03  2.47 ± 0.03
C=CC=C.FC(F)CN=C=S >> FC(F)C/N=C1\CC=CCS1  -0.89 ± 0.03  1.33 ± 0.03
C=CC=C.FC(F)CN=C=S >> C/C=C/CS[C]/N=C\C(F)F  0.89 ± 0.03  1.68 ± 0.03
C=CC=C.FC(F)CN=C=S >> C/C=C/CS[C]/N=C/C(F)F  0.87 ± 0.03  1.69 ± 0.03
C=CC=C.FC(F)CN=C=S >> C=CCCC(=S)/N=C/C(F)F  -0.22 ± 0.03  1.87 ± 0.03
C=CC=C.FC(F)CN=C=S >> C/C=C\CC(F)(F)CN=C=S  -1.20 ± 0.03  2.42 ± 0.10
C=CC=C.CSCN=C=S >> CSCN1CC=CCC1=S  -1.38 ± 0.03  1.45 ± 0.03
C=CC=C.CSCN=C=S >> C=CCCC(N=C=S)SC  -0.95 ± 0.03  3.34 ± 0.03
C=CC=C.[SiH3]CN=C=S >> C=C=CC/C(S)=N/C[SiH3]  0.25 ± 0.03  1.70 ± 0.03
C=CC=C.[SiH3]CN=C=S >> C=CC1CCN([SiH3])C1=S  -2.12 ± 0.03  2.41 ± 0.03
C=CC=C.CC(=O)OCN=C=S >> CC1(OCN=C=S)CC=CCO1  -0.39 ± 0.04  1.62 ± 0.04
C=CC=C.CC(=O)OCN=C=S >> C=CC(C)OC(=C)OCN=C=S  0.67 ± 0.04  2.07 ± 0.04
C=CC=C.CC(=O)OCN=C=S >> C=C=CCC(C)(O)OCN=C=S  0.45 ± 0.04  2.29 ± 0.04
C=CC=C.CC(=O)OCN=C=S >> C=CC(C)CC(=O)OCN=C=S  -0.88 ± 0.04  3.50 ± 0.04